Calculated relative energies of isomers, kcal/mol (gas phase, no zero-point energy; best shapes found; from a machine-learned potential)

isomer,energy
CSC(=C=C(C)F)C=N,0.0
C/N=C/C(=C=CF)SC,9.5 ± 0.6
CN/C=C(\C#CF)SC,23.2 ± 0.6
CN/C=C1\[C-]=C(F)[S+]1C,66.9 ± 0.6

---

isomer,energy
C/N=C(\C)C(C)=S,0.0
C=C(S)/C(C)=N/C,2.8 ± 0.5
C=N/C(C)=C(\C)S,5.3 ± 0.5
C=C1SC1(C)NC,11.3 ± 0.5

---

isomer,energy
C=C(N=C=N)C(=O)F,0.0
N=C=NC(=C=O)CF,26.7 ± 0.6
N=C1N=C(CF)C1=O,30.5 ± 0.6

---

isomer,energy
C=C=C(C)CC=O,0.0
C#CC(C)CC=O,1.8 ± 0.3
C#C[C@]1(C)C[C@@H]1O,18.2 ± 0.3

---

isomer,energy
O=NOCOCc1ccncc1,0.0
O=[N+]([O-])COCc1ccncc1,2.4 ± 0.8
ON1COC(c2ccncc2)O1,3.1 ± 0.8
[O-]/[N+](O)=C\OCc1ccncc1,17.5 ± 0.8

---

isomer,energy
C[C@H]1N[C@@H](O)CO1,0.0
C/C=N/C(O)CO,5.8 ± 0.5
CC(N)OCC=O,7.1 ± 0.5
C/C=N\C(O)CO,7.4 ± 0.5